N/C=C/C=O with 6 partners: lowest calculated barriers found (gas phase, electronic energies; relative to separate molecules; ±3 kJ/mol)

barrier and reaction energy in kJ/mol
hydrogen chloride → NC(Cl)/C=C\O   -4   -19
dimethylborane → CB(C)C(C=O)CN   7   -89
nitrone → CN1C[C@@H](C=O)[C@H](N)O1   62   -106
cyclopentadiene → N[C@@H]1[C@@H](C=O)[C@H]2C=C[C@@H]1C2   89   -69
2-methoxybutadiene → COC1=CC[C@@H](N)[C@H](C=O)C1   116   -137
pyrrole → N=C[C@@H](C=O)[C@@H]1CC=CN1   178   +26